Reactions found by calculation (gas phase, no zero-point energy; relative to the pair in contact; products in contact)

C(=C\[OH:1])/C1CC1.[O-][N+]([O-])=[CH2:2] → C(=C\[O-:1])/C1CC1.O=[N+]([O-])[CH3:2] (hydrogen transfer between molecules): broken O1–H3; formed H3–C2; barrier 4.6 ± 0.7 kcal/mol   energy change 0.2 ± 0.7 kcal/mol

O/C=C/C1[CH2:1][CH2:2]1.[O-][N+:4](=[CH2:3])[O-:5] → O=[N:4][CH2:3][CH2:2]C(/C=C/O)[CH2:1][O-:5] (two become one): broken C1–C2, N4–O5; formed C1–O5, C2–C3; barrier 74.6 ± 2.1 kcal/mol   energy change -6.4 ± 0.7 kcal/mol